Easiest reactions found, calculated (electronic energies, gas phase; reactants and products apart; closed-shell steps only; from a machine-learned potential)

# CC(C)N(C#CO)C(C)O

| product | barrier (kcal/mol) | reaction energy (kcal/mol) | kind |
|---|---|---|---|
| CC(C)N=C=CO.CC=O | 29.3 ± 0.7 | -1.9 ± 0.7 | loss of acetaldehyde |
| CC(C)NC#CO.CC=O | 44.1 ± 0.7 | +14.2 ± 0.7 | loss of acetaldehyde |
| CC(C)N1[C][C@H](O)C[C@@H]1O | 46.8 ± 0.8 | -17.2 ± 0.7 |  |
| C=CO.CC(C)N=C=CO | 48.9 ± 0.7 | +7.4 ± 0.7 |  |
| C=CC.CC(O)N=C=CO | 53.7 ± 0.7 | +7.8 ± 0.7 | loss of propene |
| CC(C)[N+](=C=C[O-])C(C)O | 56.5 ± 0.7 | -8.9 ± 0.7 | [1,2] hydrogen shift |


# C=CCCC#CNC

| product | barrier (kcal/mol) | reaction energy (kcal/mol) | kind |
|---|---|---|---|
| C=C=C(CC=C)NC | 32.6 ± 0.6 | -5.8 ± 0.6 | [3,3] sigmatropic shift |
| C=C=C.C=C=CNC | 69.6 ± 0.6 | +32.5 ± 0.6 |  |


# C=NC(=S)OC.[SiH3]N1CC1

| product | barrier (kcal/mol) | reaction energy (kcal/mol) | kind |
|---|---|---|---|
| C/N=C(/OC)S[SiH2]N1CC1 | 14.9 ± 0.7 | -44.0 ± 0.7 | addition |
| CO/C(S)=N/C[SiH2]N1CC1 | 25.9 ± 0.7 | -26.6 ± 0.7 | addition |
| CO/C(S)=N/CC1CN1[SiH3] | 36.5 ± 0.7 | -24.0 ± 0.7 | addition |
| C=N[C@](S)(OC)[C@H]1CN1[SiH3] | 69.7 ± 0.8 | -8.5 ± 0.7 | addition |


# C#C[C@]12C[C@H]1C=N2

| product | barrier (kcal/mol) | reaction energy (kcal/mol) | kind |
|---|---|---|---|
| C#CC1=NC=CC1 | 22.0 ± 2.2 | -47.5 ± 0.5 | ring opening |
| C#CC1=NCC1=C | 58.9 ± 2.1 | -19.3 ± 0.5 |  |
| C#Cc1ccc[nH]1 | 68.3 ± 0.5 | -65.2 ± 0.5 |  |
| C#CC1=NCC=C1 | 75.6 ± 0.6 | -48.4 ± 0.5 |  |


# BrC1=CONC1.N#C/C=N\C=O

| product | barrier (kcal/mol) | reaction energy (kcal/mol) | kind |
|---|---|---|---|
| N#C[C@H]1N=CO[C@]2(Br)CNO[C@H]12 | 18.6 ± 0.9 | -36.1 ± 0.9 | [4+2] cycloaddition |
| N=C(/C=N\C=O)C1ONC=C1Br | 40.6 ± 0.9 | -12.5 ± 0.8 | addition |


# C=C[C@H](N)[C@@H]1OC(=N)C[C@H]1C

| product | barrier (kcal/mol) | reaction energy (kcal/mol) | kind |
|---|---|---|---|
| C[C@@H]1C=C2N[C@@H](C)[C@H](N)[C@@H]1O2 | 74.3 ± 2.1 | +36.5 ± 0.8 |  |
| C=C.C[C@@H]1CC(=N)O[C@H]1C=N | 104.0 ± 0.8 | +20.9 ± 0.8 | loss of ethylene |
| C=CCC(=N)OCC(N)C=C | 115.1 ± 0.8 | +21.9 ± 0.8 |  |


# CN1CCC1=S.N=c1c#cc(=O)o[pH]1

| product | barrier (kcal/mol) | reaction energy (kcal/mol) | kind |
|---|---|---|---|
| C[N+]1=C(SC2=C=C([NH-])POC2=O)CC1 | 0.5 ± 1.0 | -8.0 ± 1.0 | addition |
| CC/[N+](C)=C1\N=C2POC([O-])=C=C2S1 | 75.6 ± 1.0 | -43.7 ± 1.0 |  |


# BC(C)=C=C1N=NCON1C

| product | barrier (kcal/mol) | reaction energy (kcal/mol) | kind |
|---|---|---|---|
| CC1=CC(/N=N\C=O)=[N+](C)[BH2-]1 | 43.2 ± 0.9 | -76.0 ± 0.8 |  |
| B\C(C)=C/C(/N=N\C=O)=N\C | 46.2 ± 1.0 | -33.4 ± 0.8 |  |
| B/C(C)=C1/N(C)C12N=NCO2 | 46.8 ± 2.2 | -34.5 ± 0.8 |  |


# C=C1CO[C@H](C)[C@]1(O)Cl

| product | barrier (kcal/mol) | reaction energy (kcal/mol) | kind |
|---|---|---|---|
| C=C1COC(C)C1=O.Cl | 30.5 ± 0.6 | +5.3 ± 0.6 | loss of hydrogen chloride |
| C=CC(O)(Cl)C(=C)CO | 68.9 ± 0.6 | +11.7 ± 0.6 |  |
| C=C(C)C(O)(Cl)C(C)=O | 74.8 ± 2.1 | -8.6 ± 0.6 |  |
| C=C1COC(C)=C1Cl.O | 76.0 ± 0.6 | +5.3 ± 0.6 | loss of water |
| C=C(COCC)C(=O)Cl | 87.0 ± 0.6 | +1.9 ± 0.6 |  |


# C=C1OC(=O)[SiH2]1

| product | barrier (kcal/mol) | reaction energy (kcal/mol) | kind |
|---|---|---|---|
| C=C1O[SiH2]1.[C-]#[O+] | 28.8 ± 0.4 | +7.9 ± 0.4 | loss of carbon monoxide |
| C=C=O.O=C=[SiH2] | 39.5 ± 0.4 | +32.0 ± 0.4 | retro-[2+2] cycloaddition |
| C=C=[SiH2].O=C=O | 55.2 ± 0.7 | +12.8 ± 0.4 | retro-[2+2] cycloaddition |
| C=C(O)[SiH]=C=O | 61.9 ± 0.5 | +14.1 ± 0.5 |  |


# CN[C@]1(C)CCC[C@H]1C

| product | barrier (kcal/mol) | reaction energy (kcal/mol) | kind |
|---|---|---|---|
| CCCC(C)/C(C)=N/C | 92.8 ± 0.6 | +7.3 ± 0.6 |  |


# C=NC1=CC(C)=NC1

| product | barrier (kcal/mol) | reaction energy (kcal/mol) | kind |
|---|---|---|---|
| C=NC1C=NC(C)=C1 | 33.7 ± 0.6 | +9.4 ± 0.6 | [1,5] hydrogen shift |
| C=Nc1c[nH]c(C)c1 | 38.1 ± 0.6 | -11.0 ± 0.6 | [1,5] hydrogen shift |
| C/N=C1\C=NC(C)=C1 | 57.3 ± 0.6 | +3.5 ± 0.6 | [1,7] hydrogen shift |
| CC1=NC[C@]23CN2[C@H]13 | 63.5 ± 2.1 | +34.5 ± 0.6 |  |
| C=NC1=CC(=C)NC1 | 73.0 ± 0.6 | +8.0 ± 0.6 | [1,3] hydrogen shift |
| C=NC1=C=C(C)NC1 | 118.5 ± 0.6 | +48.1 ± 0.6 |  |